Lowest calculated barriers found (gas phase, electronic energies; products apart)

reactant: C=CCC(O)(F)N(C)/C=N/O
product: C=CCC(=O)N(C)/C=N/O.F
barrier: 29.7 ± 0.8 kcal/mol
reaction energy: -1.3 ± 0.8 kcal/mol

reactant: C=CCC(O)(F)N(C)/C=N/O
product: C=CCC(O)(F)N(C)/C=[NH+]/[O-]
barrier: 58.5 ± 0.8 kcal/mol
reaction energy: 17.7 ± 0.8 kcal/mol

reactant: C=CCC(O)(F)N(C)/C=N/O
product: C=CCC(O)(F)N(C)C#N.O
barrier: 65.5 ± 0.8 kcal/mol
reaction energy: -23.9 ± 0.8 kcal/mol

reactant: OCON=C(O)O
product: C=O.[O-][NH+]=C(O)O
barrier: 31.5 ± 0.5 kcal/mol
reaction energy: 36.4 ± 0.5 kcal/mol

reactant: OCON=C(O)O
product: O=C(O)NOCO
barrier: 41.1 ± 0.5 kcal/mol
reaction energy: -9.7 ± 0.5 kcal/mol

reactant: OCON=C(O)O
product: C=O.ON=C(O)O
barrier: 51.5 ± 0.5 kcal/mol
reaction energy: 18.8 ± 0.5 kcal/mol

reactant: OCON=C(O)O
product: CO.O=NC(=O)O
barrier: 62.3 ± 2.1 kcal/mol
reaction energy: 34.7 ± 2.1 kcal/mol

reactant: OCON=C(O)O
product: C=O.O=NC(O)O
barrier: 69.3 ± 0.5 kcal/mol
reaction energy: 44.4 ± 0.5 kcal/mol

reactant: OCON=C(O)O
product: O.OC1=NOCO1
barrier: 70.5 ± 0.5 kcal/mol
reaction energy: 15.3 ± 0.5 kcal/mol

reactant: BC1CCO1
product: [BH2-]1C=[O+]CC1
barrier: 12.7 ± 0.4 kcal/mol
reaction energy: -13.4 ± 0.4 kcal/mol

reactant: BC1CCO1
product: BC1COC1
barrier: 28.6 ± 0.3 kcal/mol
reaction energy: -0.3 ± 0.4 kcal/mol

reactant: BC1CCO1
product: BC=C.C=O
barrier: 53.5 ± 2.0 kcal/mol
reaction energy: 3.5 ± 0.3 kcal/mol

reactant: BC1CCO1
product: [BH2-]1[C@@H]2C[OH+][C@H]12
barrier: 85.1 ± 0.4 kcal/mol
reaction energy: 37.4 ± 0.3 kcal/mol

reactant: CC#CC(=S)C(=O)Br
product: CC(Br)=C=C1SC1=O
barrier: 40.4 ± 0.6 kcal/mol
reaction energy: 12.2 ± 0.6 kcal/mol

reactant: CC#CC(=S)C(=O)Br
product: C=C=C=C(S)C(=O)Br
barrier: 53.7 ± 0.6 kcal/mol
reaction energy: 5.7 ± 0.6 kcal/mol

reactant: CC#CC(=S)C(=O)Br
product: CC1=C=C2SC2(Br)O1
barrier: 68.8 ± 0.6 kcal/mol
reaction energy: 67.8 ± 0.6 kcal/mol

reactant: CCC1=CCC1(C)Cl
product: C=C/C(CC)=C(\C)Cl
barrier: 35.7 ± 0.6 kcal/mol
reaction energy: -6.1 ± 0.6 kcal/mol

reactant: CCC1=CCC1(C)Cl
product: CCC1=C(C)CC1Cl
barrier: 45.0 ± 0.6 kcal/mol
reaction energy: -1.9 ± 0.6 kcal/mol

reactant: CCC1=CCC1(C)Cl
product: C=C1CC=C1CC.Cl
barrier: 48.4 ± 0.6 kcal/mol
reaction energy: 21.1 ± 0.6 kcal/mol

reactant: CCC1=CCC1(C)Cl
product: CCC1=CC=C1C.Cl
barrier: 63.0 ± 0.6 kcal/mol
reaction energy: 54.0 ± 0.6 kcal/mol

reactant: C/N=C\C1(Cl)CC=C(C)C1
product: C=N/C=C1/CC=C(C)C1.Cl
barrier: 48.9 ± 0.7 kcal/mol
reaction energy: 11.8 ± 0.7 kcal/mol

reactant: C/N=C\C1(Cl)CC=C(C)C1
product: C=NC.CC1=CC=C(Cl)C1
barrier: 74.5 ± 0.8 kcal/mol
reaction energy: 20.0 ± 0.7 kcal/mol

reactant: C/N=C(/O)C(C)CCN
product: CNC(=O)C(C)CCN
barrier: 33.8 ± 0.6 kcal/mol
reaction energy: -15.8 ± 0.6 kcal/mol

reactant: BO/C(N=C=C)=C(/C)F
product: C/C(F)=C1/OBC2CN12
barrier: 33.4 ± 0.6 kcal/mol
reaction energy: -17.2 ± 0.6 kcal/mol

reactant: BO/C(N=C=C)=C(/C)F
product: BOC1=NC(=C)C1(C)F
barrier: 34.7 ± 0.7 kcal/mol
reaction energy: -5.7 ± 0.7 kcal/mol

reactant: BO/C(N=C=C)=C(/C)F
product: BO/C(=N/C=C)C(=C)F
barrier: 36.8 ± 0.6 kcal/mol
reaction energy: -7.6 ± 0.6 kcal/mol

reactant: BO/C(N=C=C)=C(/C)F
product: B=O.C=CN=C=C(C)F
barrier: 41.7 ± 0.7 kcal/mol
reaction energy: 3.5 ± 0.6 kcal/mol

reactant: BO/C(N=C=C)=C(/C)F
product: BO[C@@]1(N=C=C)C[C@@H]1F
barrier: 80.6 ± 0.7 kcal/mol
reaction energy: 15.2 ± 0.6 kcal/mol

reactant: BO/C(N=C=C)=C(/C)F
product: BO/C(=N\C#C)C(C)F
barrier: 82.8 ± 0.8 kcal/mol
reaction energy: 5.2 ± 0.6 kcal/mol